Computed reactions and barriers (electronic energies, gas phase; relative to separate molecules; products apart, ions in contact; machine-learned potential, ±0.7 kcal/mol)

C=C(CC)[C:1](C)([Br:2])[CH2:3]CC>>C=C(CC)/[C:1](C)=[CH:3]/CC.[BrH:2]
broken C1-Br2, C3-H4; formed Br2-H4
activation energy 41.5 kcal/mol, ΔE = +19.1 kcal/mol

C=C(CC)[C:1](C)([Br:2])[CH2:3]CC>>C=C(CC)/[C:1](C)=[CH:3]\CC.[BrH:2]
broken C1-Br2, C3-H4; formed Br2-H4
activation energy 46.7 kcal/mol, ΔE = +20.6 kcal/mol

CCC(=[CH2:1])[C:2](C)(Br)[CH2:3][CH2:4]C>>CC/C([CH3:1])=[C:2](/C)Br.C[CH:4]=[CH2:3]
broken C2-C3, C4-H5; formed C1-H5
activation energy 61.5 kcal/mol, ΔE = +24.0 kcal/mol

CC[C:2](C(C)(Br)CC[CH3:3])=[CH2:1]>>CC[C@@:2]1([CH3:1])[C@@](C)(Br)CC[CH2:3]1
broken C3-H4; formed C1-H4, C2-C3
activation energy 93.3 kcal/mol, ΔE = -15.3 kcal/mol

* * *

C=C[CH2:1]C(=O)OC(C)=O.C[S+](C)[CH2-:2]>>C=C/[CH:1]=C(\[O-])OC(C)=O.C[S+](C)[CH3:2]
broken C1-H3; formed H3-C2
activation energy 11.9 kcal/mol, ΔE = -10.8 kcal/mol

* * *

C=[C:1]=C(N)C(C)=[C:2]=NO>>C=[C:1]1C(N)=C(C)/[C:2]1=N\O
formed C1-C2
activation energy 21.7 kcal/mol, ΔE = -29.6 kcal/mol

* * *

CC(=N)[CH:2](C(C(C)C)=[CH2:1])[O:3][CH3:4]>>CC(=N)/[CH:2]=C(\C(C)C)[CH3:1].[O:3]=[CH2:4]
broken C2-O3, C4-H5; formed C1-H5
activation energy 48.7 kcal/mol, ΔE = +9.3 kcal/mol

C=C(C(C)C)[CH:1](OC)C(C)=[NH:2]>>C=C(C(C)C)/[C:1](OC)=C(/C)[NH2:2]
broken C1-H3; formed N2-H3
activation energy 65.0 kcal/mol, ΔE = -0.8 kcal/mol

C=[C:1]([CH:2](C)C)[CH:3](OC)C(C)=[NH:4]>>C=[C:1]=[C:2](C)C.CO/[CH:3]=C(/C)[NH2:4]
broken C1-C3, C2-H5; formed N4-H5
activation energy 70.1 kcal/mol, ΔE = +35.1 kcal/mol

C=C(C(C)C)[CH:1](OC)[C:2](C)=[NH:3]>>C=C(C(C)C)[CH2:1]OC.C[C:2]#[N:3]
broken C1-C2, N3-H4; formed C1-H4
activation energy 84.1 kcal/mol, ΔE = +6.2 kcal/mol

* * *

CC1(S[SH:1])N=[N:2]CO1>>CC1(S[S-:1])N=[NH+:2]CO1
broken S1-H3; formed N2-H3
activation energy 25.8 kcal/mol, ΔE = +18.5 kcal/mol

C[C:1]1([S:2]S)[N:3]=N[CH2:4][O:5]1>>C[C:1]([N:3](N=[CH2:4])[S:2]S)=[O:5]
broken C1-S2, C4-O5; formed S2-N3
activation energy 49.1 kcal/mol, ΔE = -1.3 kcal/mol

CC1(SS)N=[N:1][CH2:2]O1>>CC1(SS)[N-][NH+:1]=[CH:2]O1
broken C2-H3; formed N1-H3
activation energy 60.5 kcal/mol, ΔE = +20.5 kcal/mol

* * *

NC[C:3](O)([O:2]C=[CH2:1])[NH:4]O>>C([CH3:1])=[O:2].NC/[C:3](O)=[N:4]/O
broken O2-C3, N4-H5; formed C1-H5
activation energy 27.7 kcal/mol, ΔE = -7.2 kcal/mol

NC[C:3](O)([O:2]C=[CH2:1])[NH:4]O>>C([CH3:1])=[O:2].NC/[C:3](O)=[N:4]\O
broken O2-C3, N4-H5; formed C1-H5
activation energy 40.2 kcal/mol, ΔE = -2.1 kcal/mol

C=CO[C:1](CN)([OH:2])[NH:3]O>>C=CO[C:1](CN)=[O:2].O[NH2:3]
broken C1-N3, O2-H4; formed N3-H4
activation energy 46.1 kcal/mol, ΔE = +2.4 kcal/mol

C=C[O:1][C:2](O)(CN)[NH:3]O>>C=C[OH:1].NC/[C:2](O)=[N:3]\O
broken O1-C2, N3-H4; formed O1-H4
activation energy 54.0 kcal/mol, ΔE = +7.2 kcal/mol

NCC(O)(N[OH:3])O[CH:2]=[CH2:1]>>NC[C@@]1(O)N[O:3][C@H:2]([CH3:1])O1
broken O3-H4; formed C1-H4, C2-O3
activation energy 54.5 kcal/mol, ΔE = -20.8 kcal/mol